Isomers, calculated energies in kcal/mol (gas phase, electronic energies; best shapes found; from a machine-learned potential, ±0.8 kcal/mol)

CP(C)C(N)C(=O)NCS(C)=O < CP(C)C(N)C(=O)N[CH-][S+](C)O < [CH2-][S+](O)CNC(=O)C(N)P(C)C < [CH2-][S+]1CNC(O)(C(N)P(C)C)O1 < CP(C)/C(N)=C(/[O-])[NH2+]CS(C)=O
0.0, 27.1, 28.1, 31.3, 37.2